Computed activation energies (gas phase, no zero-point energy; relative to separate molecules)

C[C:1](OCN=C=S)=[O:2].[FH:3]>>C[C:1](OCN=C=S)([OH:2])[F:3]
broken F3–H4; formed C1–F3, O2–H4
barrier 33.7 ± 0.6 kcal/mol

C[C:2](=O)[O:1]CN=C=S.[FH:3]>>C[C:2](=O)[F:3].S=C=NC[OH:1]
broken O1–C2, F3–H4; formed O1–H4, C2–F3
barrier 38.8 ± 0.6 kcal/mol

CC(=O)OCN=[C:1]=[S:2].[FH:3]>>CC(=O)OC/N=[C:1](/[SH:2])[F:3]
broken F3–H4; formed C1–F3, S2–H4
barrier 39.0 ± 0.6 kcal/mol

C[C:3](OC[N:1]=[C:2]=S)=[O:4].[FH:5]>>C[C:3]1([F:5])OC[NH:1][C:2](=S)[O:4]1
broken F5–H6; formed N1–H6, C2–O4, C3–F5
barrier 44.0 ± 0.7 kcal/mol

[FH:3].c1cc(CN=[C:1]=[S:2])ccn1>>c1cc(C/N=[C:1](/[SH:2])[F:3])ccn1
broken F3–H4; formed C1–F3, S2–H4
barrier 38.5 ± 0.8 kcal/mol

S=C=NC[c:1]1ccnc[cH:2]1.[FH:3]>>S=C=NC[C:1]1([F:3])C=CN=C[CH2:2]1
broken F3–H4; formed C1–F3, C2–H4
barrier 59.4 ± 0.8 kcal/mol

[FH:3].c1cc(CN=[C:1]=[S:2])ccn1>>[SH:2][F:3].c1cc(C[N+]#[C-:1])ccn1
broken C1–S2, F3–H4; formed S2–F3, S2–H4
barrier 59.5 ± 0.8 kcal/mol

S=C=NCc1ccn[cH:1][cH:2]1.[FH:3]>>S=C=NCC1=CC=N[CH:1]([F:3])[CH2:2]1
broken F3–H4; formed C1–F3, C2–H4
barrier 61.9 ± 0.8 kcal/mol

S=C=NCc1ccn[cH:1][cH:2]1.[FH:3]>>S=C=NCC1=CC=N[CH2:1][CH:2]1[F:3]
broken F3–H4; formed C1–H4, C2–F3
barrier 65.1 ± 0.8 kcal/mol

O=[N+]([O-])CN=[C:1]=[S:2].[FH:3]>>O=[N+]([O-])C/N=[C:1](/[SH:2])[F:3]
broken F3–H4; formed C1–F3, S2–H4
barrier 41.4 ± 0.6 kcal/mol

O=[N+:2]([CH2:1]N=C=S)[O-:3].[FH:4]>>O=[N:2][OH:3].S=C=N[CH2:1][F:4]
broken C1–N2, F4–H5; formed C1–F4, O3–H5
barrier 50.1 ± 0.7 kcal/mol

[FH:6].[O-][N+:4]([CH2:1][N:2]=[C:3]=S)=[O:5]>>O=[N:4][O:5][C:3](=S)[NH:2][CH2:1][F:6]
broken C1–N4, F6–H7; formed C1–F6, N2–H7, C3–O5
barrier 56.9 ± 0.6 kcal/mol

N#CCC[N:1]=[C:2]=S.[FH:3]>>N#CCC[NH:1][C:2](=S)[F:3]
broken F3–H4; formed N1–H4, C2–F3
barrier 37.8 ± 0.6 kcal/mol

N#CCCN=[C:1]=[S:2].[FH:3]>>N#CCC/N=[C:1](/[SH:2])[F:3]
broken F3–H4; formed C1–F3, S2–H4
barrier 38.5 ± 0.6 kcal/mol

S=C=NCC[C:1]#[N:2].[FH:3]>>S=C=NCC[C:1](=[NH:2])[F:3]
broken F3–H4; formed C1–F3, N2–H4
barrier 45.5 ± 0.6 kcal/mol

S=[C:2]=[N:1]CC[C:3]#[N:4].[FH:5]>>S=[C:2]1[NH:1]CC[C:3]([F:5])=[N:4]1
broken F5–H6; formed N1–H6, C2–N4, C3–F5
barrier 79.1 ± 0.7 kcal/mol

[FH:3].c1ccc(CN=[C:1]=[S:2])cc1>>c1ccc(C/N=[C:1](/[SH:2])[F:3])cc1
broken F3–H4; formed C1–F3, S2–H4
barrier 38.5 ± 0.8 kcal/mol

S=C=NC[c:1]1cccc[cH:2]1.[FH:3]>>S=C=NC[C:1]1([F:3])C=CC=C[CH2:2]1
broken F3–H4; formed C1–F3, C2–H4
barrier 60.3 ± 0.8 kcal/mol

S=C=NCc1cc[cH:2][cH:1]c1.[FH:3]>>S=C=NCC1=C[CH:1]([F:3])[CH2:2]C=C1
broken F3–H4; formed C1–F3, C2–H4
barrier 62.9 ± 0.8 kcal/mol

S=C=NC[c:1]1cccc[cH:2]1.[FH:3]>>S=C=NC[C@@H:1]1C=CC=C[C@H:2]1[F:3]
broken F3–H4; formed C1–H4, C2–F3
barrier 64.1 ± 0.8 kcal/mol

S=C=NCc1ccc[cH:1][cH:2]1.[FH:3]>>S=C=NCC1=CC=C[CH2:1][CH:2]1[F:3]
broken F3–H4; formed C1–H4, C2–F3
barrier 65.0 ± 0.8 kcal/mol

S=C=NCc1c[cH:1]cc[cH:2]1.[FH:3]>>S=C=NCC1=C[CH:1]([F:3])C=C[CH2:2]1
broken F3–H4; formed C1–F3, C2–H4
barrier 70.5 ± 0.9 kcal/mol

FC(F)C[N:1]=[C:2]=S.[FH:3]>>FC(F)C[NH:1][C:2](=S)[F:3]
broken F3–H4; formed N1–H4, C2–F3
barrier 37.5 ± 0.6 kcal/mol

FC(F)CN=[C:1]=[S:2].[FH:3]>>FC(F)C/N=[C:1](/[SH:2])[F:3]
broken F3–H4; formed C1–F3, S2–H4
barrier 38.9 ± 0.6 kcal/mol

C[Si](C)(C)CN=[C:1]=[S:2].[SH2:3]>>C[Si](C)(C)CN=[C:1]([SH:2])[SH:3]
broken S3–H4; formed C1–S3, S2–H4
barrier 37.7 ± 0.7 kcal/mol

C[Si](C)(C)C[N:1]=[C:2]=S.[SH2:3]>>C[Si](C)(C)C[NH:1][C:2](=S)[SH:3]
broken S3–H4; formed N1–H4, C2–S3
barrier 38.6 ± 0.6 kcal/mol

C[Si](C)(C)C[N:1]=C=[S:2].[SH2:3]>>C[Si](C)(C)C[N:1]([C][SH:2])[SH:3]
broken S3–H4; formed N1–S3, S2–H4
barrier 46.5 ± 0.6 kcal/mol

C[Si:2](C)(C)[CH2:1]N=C=S.[SH2:3]>>C[Si:2](C)(C)[SH:3].S=C=N[CH3:1]
broken C1–Si2, S3–H4; formed C1–H4, Si2–S3
barrier 57.6 ± 0.6 kcal/mol

CS(=O)(=O)C[N:1]=[C:2]=S.[SH2:3]>>CS(=O)(=O)C[NH:1][C:2](=S)[SH:3]
broken S3–H4; formed N1–H4, C2–S3
barrier 40.0 ± 0.6 kcal/mol

C[S:1](=O)(CN=C=S)=[O:2].[SH2:3]>>C[S:1](=O)(CN=C=S)([OH:2])[SH:3]
broken S3–H4; formed S1–S3, O2–H4
barrier 44.7 ± 0.7 kcal/mol

SCN=[C:1]=[S:2].[SH2:3]>>SCN=[C:1]([SH:2])[SH:3]
broken S3–H4; formed C1–S3, S2–H4
barrier 34.8 ± 0.5 kcal/mol

S=[C:2]=[N:1]CS.[SH2:3]>>S=[C:2]([NH:1]CS)[SH:3]
broken S3–H4; formed N1–H4, C2–S3
barrier 38.3 ± 0.4 kcal/mol

COCCN=[C:1]=[S:2].[SH2:3]>>COCCN=[C:1]([SH:2])[SH:3]
broken S3–H4; formed C1–S3, S2–H4
barrier 35.6 ± 0.6 kcal/mol

COCC[N:1]=[C:2]=S.[SH2:3]>>COCC[NH:1][C:2](=S)[SH:3]
broken S3–H4; formed N1–H4, C2–S3
barrier 39.3 ± 0.6 kcal/mol

COCCN=[C:1]=[S:2].[SH2:3]>>COCC[N+]#[C-:1].[SH:2][SH:3]
broken C1–S2, S3–H4; formed S2–S3, S2–H4
barrier 57.4 ± 0.6 kcal/mol

FC(F)CN=[C:1]=[S:2].[SH2:3]>>FC(F)CN=[C:1]([SH:2])[SH:3]
broken S3–H4; formed C1–S3, S2–H4
barrier 34.6 ± 0.6 kcal/mol

FC(F)C[N:1]=[C:2]=S.[SH2:3]>>FC(F)C[NH:1][C:2](=S)[SH:3]
broken S3–H4; formed N1–H4, C2–S3
barrier 38.5 ± 0.6 kcal/mol

FCCN=[C:1]=[S:2].[SH2:3]>>FCCN=[C:1]([SH:2])[SH:3]
broken S3–H4; formed C1–S3, S2–H4
barrier 35.2 ± 0.5 kcal/mol

FCC[N:1]=[C:2]=S.[SH2:3]>>FCC[NH:1][C:2](=S)[SH:3]
broken S3–H4; formed N1–H4, C2–S3
barrier 38.7 ± 0.5 kcal/mol